Computed reactant, transition state and product (gas phase, no zero-point energy; machine-learned potential, ±0.4 kcal/mol)

CC(=[OH+])OC1CO1 → CC(=O)/[O+]=C\CO

Start (Å)
C -0.31 1.52 -1.73
O -1.18 1.54 -0.55
C -0.94 0.33 -1.20
O -0.12 -0.63 -0.50
C 0.25 -0.51 0.73
C 1.01 -1.62 1.31
O -0.03 0.50 1.45
H -0.74 2.01 -2.59
H 0.73 1.71 -1.51
H -0.53 1.18 0.93
H -1.77 -0.20 -1.64
H 1.82 -1.89 0.63
H 1.39 -1.35 2.28
H 0.35 -2.48 1.39

Saddle point (Å), 7.7 kcal/mol above the start
C -0.42 1.46 -1.35
O -1.54 1.63 -0.41
C -0.93 0.11 -1.14
O -0.47 -0.80 -0.33
C 0.43 -0.47 0.76
C 1.23 -1.65 1.13
O 0.38 0.62 1.22
H -0.67 1.91 -2.30
H 0.54 1.75 -0.94
H -1.15 1.61 0.48
H -1.76 -0.24 -1.74
H 2.02 -1.78 0.39
H 1.67 -1.49 2.11
H 0.61 -2.55 1.11

Product (Å), +5.7 kcal/mol from the start
C -0.54 1.46 -1.17
O -1.67 2.00 -0.51
C -0.91 0.01 -1.13
O -0.51 -0.86 -0.33
C 0.51 -0.52 0.88
C 1.37 -1.71 1.02
O 0.34 0.49 1.41
H -0.55 1.80 -2.20
H 0.41 1.70 -0.71
H -1.49 2.05 0.43
H -1.70 -0.33 -1.80
H 1.92 -1.86 0.09
H 2.04 -1.56 1.85
H 0.73 -2.58 1.18

Changing bonds at start, saddle and product (Å; atoms numbered as listed): O2-C3 1.39, 1.79, 2.22; O7-H10 1.00, 1.96, 2.59; O2-H10 1.65, 0.98, 0.96


FC(=C=C=S)CS → FC1(C=C=S)CS1

Start (Å)
F 1.89 -1.22 -0.44
C 0.79 -0.47 -0.27
C -0.05 -0.29 -1.27
C -1.05 0.10 -1.96
S -2.24 0.54 -2.86
C 0.71 0.04 1.13
S -0.65 1.17 1.47
H 1.63 0.60 1.34
H 0.70 -0.81 1.81
H -1.63 0.29 1.22

Saddle point (Å), 25.8 kcal/mol above the start
F 1.09 -1.34 -0.60
C 0.44 -0.34 -0.03
C -0.53 0.34 -0.71
C -0.95 0.11 -1.96
S -1.59 -0.09 -3.34
C 0.76 -0.04 1.39
S -0.79 0.52 2.11
H 1.55 0.72 1.43
H 1.13 -0.95 1.85
H -1.04 1.04 0.01

Product (Å), -7.6 kcal/mol from the start
F 0.16 -1.64 -0.24
C -0.02 -0.41 0.31
C -0.52 0.57 -0.67
C -0.84 0.23 -1.90
S -1.22 -0.19 -3.35
C 0.94 -0.04 1.36
S -0.73 -0.40 1.98
H 1.26 1.00 1.43
H 1.69 -0.78 1.60
H -0.64 1.60 -0.36

Changing bonds at start, saddle and product (Å; atoms numbered as listed): S7-H10 1.34, 2.17, 3.08; C2-S7 2.79, 2.61, 1.81; C3-H10 3.01, 1.13, 1.08


PC1(Cl)CCN1 → Cl.PC1=NCC1 (loss of hydrogen chloride)

Start (Å)
P -0.54 -1.59 -1.57
C 0.11 -0.62 -0.14
Cl 1.07 -1.83 0.87
C 0.98 0.63 -0.38
C 0.28 1.21 0.87
N -0.77 0.19 0.67
H -1.45 -0.59 -1.98
H -1.50 -2.30 -0.82
H 0.69 1.15 -1.29
H 2.05 0.49 -0.34
H -0.09 2.23 0.81
H 0.86 1.07 1.78
H -1.19 -0.25 1.47

Saddle point (Å), 18.4 kcal/mol above the start
P -0.40 -1.75 -1.37
C -0.14 -0.25 -0.40
Cl 0.74 -2.37 1.27
C 0.83 0.91 -0.52
C 0.36 1.26 0.91
N -0.59 0.15 0.75
H -1.15 -0.99 -2.33
H -1.54 -2.18 -0.66
H 0.60 1.63 -1.30
H 1.86 0.58 -0.60
H -0.11 2.22 1.08
H 1.09 1.02 1.68
H -1.04 -0.45 1.43

Product (Å), +5.5 kcal/mol from the start
P -0.21 -1.66 -1.52
C 0.14 -0.21 -0.47
Cl -1.39 -2.35 2.36
C 0.83 1.10 -0.73
C 0.62 1.26 0.79
N -0.03 -0.08 0.80
H -1.04 -0.96 -2.43
H -1.26 -2.16 -0.73
H 0.29 1.80 -1.37
H 1.86 1.02 -1.07
H -0.06 2.05 1.11
H 1.53 1.28 1.40
H -0.80 -1.30 1.79

Changing bonds at start, saddle and product (Å; atoms numbered as listed): C2-Cl3 1.85, 2.84, 3.86; N6-H13 1.01, 1.02, 1.75; Cl3-H13 2.82, 2.62, 1.32